Isomers by computed energy, kJ/mol (gas phase, no zero-point energy; best shapes found; ±2 kJ/mol)

C#C/C=C(\C)C=S  0
C#C/C=C(/C)C=S  4
C#CC1SC=C1C  41

N/C(C=O)=C/C=C/F  0
C#CC(F)CC(N)=O  10
NC1=C/C(=C\F)OC1  14
N=C(C=C=CF)CO  115
N/C(=C\C#CF)CO  165
NC1(C=C=CF)CO1  184
CO/C(N)=C/C#CF  188

CC(=O)C(C)(C)CF  0
CC(C)(CF)CC=O  27
CC(C)(F)CC1CO1  90
CC(C)(CF)C1CO1  114

CO/C(=C\F)CBr  0
CO/C(=C/Br)CF  0
CO/C=C(/Br)CF  4
CO[C@]1(F)C[C@H]1Br  21
C=[O+][C-](CF)CBr  164
C[OH+]/C(=[C-]/Br)CF  304

C=NC(N)C=C=O  0
CN(C=N)C=C=O  4
CN(C#C[O-])C=[NH2+]  65
C[N-]C(=C=O)C=[NH2+]  108
CN(C#CO)C=N  115
CN1C(=C=O)C1N  116
C[NH+](C#C[O-])C=N  186

O=C(O)CCS(=O)(=O)O  0
O=S1(=O)CCC(O)(O)O1  54
O=C(O)CC=S(=O)(O)O  204
O=S1(O)=CCC(O)(O)O1  266

C=NP1[C@H](CC)[C@@]1(C)NC  0
CN/C(C)=C/C(C)CN=P  29
C=NPC(C)(/C=C\C)NC  40
C=NP[C@]1(C)[C@H](CC)N1C  70
C=N[P-]C(C)(/C=C\C)[NH2+]C  142

C=C/C(CS)=N/OCO  0
C=CC1(NOCO)CS1  56
C=C=C(CS)NOCO  112

O=C(O)/C=C\c1ccccc1  0
O=C1C=CC2(C=CC=CC2)O1  90
O=C1C=C[C@H]2C=CC=C[C@@H]2O1  115
OC1=CC=C2C=CC=CC2O1  144

C/C(O)=C(\O)C(N)=O  0
CC(=O)/C(O)=C(\N)O  44
C/C(O)=C(/O)C(=N)O  73
C=C(O)/C(O)=C(\N)O  124
C=C(O)/C(O)=C(\[NH3+])[O-]  204